Isomers by computed energy, kcal/mol (gas phase, electronic energies; best shapes found; from a machine-learned potential, ±0.6 kcal/mol)

isomer,energy
CC1BSCC1=O,0.0
CC1[BH-]2C(=O)C[S+]21,30.5
CC1SC[BH-]1C#[O+],31.3
CC1[BH-]2C(O)=C[S+]21,44.2
C=CBC(=O)CS,47.3
O=C1[BH2-]CC=[S+]C1,54.7

---

isomer,energy
C[C@H](O/C=N/O)S[Si@@H](C)O,0.0
C[C@@H]1O[C@H](NO)O[Si@H](C)S1,2.5
C[C@H](O/C=N\O)S[Si@@H](C)O,3.6

---

isomer,energy
CC1(C)CCOC1F,0.0
CCC(C)(F)CC=O,4.7
C[C@@H]1OCC[C@@]1(C)F,4.9
C[C@@H]1[C@H](F)CO[C@H]1C,7.2
C=C[C@@](C)(F)[C@H](C)O,14.6
C=CC(C)(F)CCO,17.3

---

isomer,energy
CCC1CCC1=C(C)C,0.0
CC1(C)CC[C@@H]2CC[C@H]21,6.1
CC[C@@H]1C[C@@H]2[C@H]1C2(C)C,9.3

---

isomer,energy
NP(O)CCOC=O,0.0
NP1CCOC(O)O1,7.5
[NH3+]P([O-])CCOC=O,12.9

---

isomer,energy
C=C1[C@@H]([SiH3])N(C)C[C@@]1(C)N,0.0
C=C(C(C)=N)C([SiH3])N(C)C,13.3
CC(=N)[C@@]1(C)[SiH2][C@H]1N(C)C,21.2